Calculated reaction energies (electronic energies, gas phase; products apart; ±0.7 kcal/mol)

product, reaction energy (kcal/mol)

Start: C=C=C(NC)C(C)/C=N\N
C=C[C@@]1(NC)[C@@H](C)[C@H]1N=N	4
C/C=C\N(N)CC#CNC	21  ([3,3] sigmatropic shift)
C=C1[C@H](N=N)[C@H](C)[C@H]1NC	0

---

Start: CO/N=C/[C@H](C)O[C@H](C)O
CC=O.CO/N=C/C(C)O	13  (loss of acetaldehyde)
CON[C@H]1O[C@@H](C)O[C@H]1C	0
C/C=C/NOC.CC(=O)O	1  (loss of acetic acid)
CON[C@@H]1O[C@@H](C)O[C@H]1C	-1
C=CO.CO/N=C/C(C)O	22

---

Start: C[S+]1[BH2-]C1C(=O)CCl
C=[S+][BH2-]/C=C(\O)CCl	21
CS[BH2-]C(C#[O+])CCl	14
CC(=O)C1[BH-](Cl)[S+]1C	-34
C[S+]1[BH2-]C1/C(O)=C\Cl	10  ([1,3] hydrogen shift)
C[S+]1[BH2-]/C1=C(\O)CCl	14  ([1,3] hydrogen shift)
C[S+]1[BH2-]/C1=C(/O)CCl	14  ([1,3] hydrogen shift)

---

Start: C[C@H]1N=CO[C@@H](SC=N)O1
C/C=N/C=O.N=CSC=O	12  (retro-[4+2] cycloaddition)
C=COC(OC=N)SC=N	20

---

Start: C#CC(O)(CO)CCC#N
C=C=C(O)CCC#N.C=O	20  (loss of formaldehyde)
C#C/C(=C\O)CCC#N.O	6  (loss of water)
C=C1OCC1(O)CCC#N	-8
N#CCCC1(O)C=COC1	-25
C#C.N#CCCC(=O)CO	14  (loss of acetylene)

---

Start: CC1(C(O)Br)CC1
Br.CC1(C=O)CC1	10  (loss of hydrogen bromide)
CC1(C(=O)Br)CC1.[H][H]	17  (loss of hydrogen)